Lowest calculated barriers found (gas phase, no zero-point energy; products apart; closed-shell steps only; from a machine-learned potential)

**COC1C=NCCC1**
  C1=CNCCC1.C=O   Ea = 238 ± 2 kJ/mol, reaction energy 43 ± 2 kJ/mol
  C1=CN=CCC1.CO   Ea = 280 ± 2 kJ/mol, reaction energy 54 ± 2 kJ/mol
  C1=CCCCN=1.CO   Ea = 363 ± 2 kJ/mol, reaction energy 212 ± 2 kJ/mol
  C.O=C1C=NCCC1   Ea = 373 ± 9 kJ/mol, reaction energy -25 ± 2 kJ/mol

* * *

**BOC/C=C(\CC)C(O)CC**
  CC[C@@H]([C@H]1BOC1)[C@H](O)CC   Ea = 149 ± 3 kJ/mol, reaction energy -19 ± 3 kJ/mol
  BOC/C=C(/C=O)CC.CC   Ea = 384 ± 3 kJ/mol, reaction energy 40 ± 3 kJ/mol

* * *

**O=C[SiH2]C1COC=C=N1**
  C=C[SiH2]C=O.N#CC=O   Ea = 82 ± 3 kJ/mol, reaction energy -125 ± 3 kJ/mol
  C#C/N=C/[SiH2]C=O.C=O   Ea = 170 ± 3 kJ/mol, reaction energy 44 ± 3 kJ/mol
  O=C[SiH2]C1=N[C]COC1   Ea = 183 ± 3 kJ/mol, reaction energy 35 ± 3 kJ/mol

* * *

**CC#CNC(F)(CC)CCN**
  CC#C/N=C(/CC)CCN.F   Ea = 185 ± 3 kJ/mol, reaction energy 45 ± 3 kJ/mol
  CC[C@]1(F)N[C][C@H](C)[C@H]1CN   Ea = 252 ± 3 kJ/mol, reaction energy -14 ± 3 kJ/mol
  CC[C@]1(F)CCN[C@@H](C)[C]N1   Ea = 264 ± 3 kJ/mol, reaction energy 43 ± 3 kJ/mol
  C/C=C(\F)CCN.CC#CN   Ea = 325 ± 3 kJ/mol, reaction energy 105 ± 3 kJ/mol
  C/C=C1\CCC(F)(CCN)N1   Ea = 328 ± 9 kJ/mol, reaction energy -153 ± 3 kJ/mol
  C=N.CC#CNC(C)(F)CC   Ea = 360 ± 9 kJ/mol, reaction energy 86 ± 3 kJ/mol
  CC.CC#C/N=C(/F)CCN   Ea = 424 ± 3 kJ/mol, reaction energy 69 ± 3 kJ/mol

* * *

**N[C@]12C[C@H]1C=CN2**
  NC1=[NH+][CH-]C=CC1   Ea = 51 ± 2 kJ/mol, reaction energy 40 ± 2 kJ/mol
  NC1CC=CC=N1   Ea = 204 ± 2 kJ/mol, reaction energy -59 ± 2 kJ/mol
  C=C(N)/C=C\C=N   Ea = 205 ± 2 kJ/mol, reaction energy -7 ± 2 kJ/mol
  CC1C=CNC1=N   Ea = 206 ± 2 kJ/mol, reaction energy -94 ± 2 kJ/mol
  N=C1CC=CCN1   Ea = 286 ± 2 kJ/mol, reaction energy -80 ± 2 kJ/mol

* * *

**NN/C=C(/N)O**
  N[NH2+]/C=C(/N)[O-]   Ea = 57 ± 2 kJ/mol, reaction energy 50 ± 2 kJ/mol
  N.N=CC(N)=O   Ea = 95 ± 2 kJ/mol, reaction energy -136 ± 2 kJ/mol
  N=C=CNN.O   Ea = 301 ± 2 kJ/mol, reaction energy 129 ± 2 kJ/mol

* * *

**CC(F)(CN=N)C(=O)C#N**
  C[C@](F)(C[N+]#N)[C@H]([O-])C#N   Ea = 180 ± 3 kJ/mol, reaction energy 77 ± 3 kJ/mol
  C[C@]1(F)CN=N[C@@]1(O)C#N   Ea = 280 ± 3 kJ/mol, reaction energy -44 ± 3 kJ/mol
  C/C(F)=C\N=N.N=C=C=O   Ea = 307 ± 3 kJ/mol, reaction energy 255 ± 3 kJ/mol
  C=C(F)CN=N.N=C=C=O   Ea = 325 ± 3 kJ/mol, reaction energy 283 ± 3 kJ/mol

* * *

**CC(C)(Cl)CC(O)F**
  CC(C)(Cl)CC=O.F   Ea = 193 ± 2 kJ/mol, reaction energy 48 ± 2 kJ/mol
  C=C(C)CC(O)F.Cl   Ea = 196 ± 3 kJ/mol, reaction energy 86 ± 2 kJ/mol
  CC(C)=CC(O)F.Cl   Ea = 219 ± 2 kJ/mol, reaction energy 88 ± 2 kJ/mol
  CC(C)(Cl)/C=C/O.F   Ea = 248 ± 2 kJ/mol, reaction energy 83 ± 2 kJ/mol
  CC(C)(Cl)/C=C/F.O   Ea = 323 ± 2 kJ/mol, reaction energy 99 ± 2 kJ/mol
  CC(C)(CCl)C(O)F   Ea = 343 ± 2 kJ/mol, reaction energy 5 ± 2 kJ/mol
  CC(C)(C)Cl.O=CF   Ea = 376 ± 2 kJ/mol, reaction energy 30 ± 2 kJ/mol